Calculated barriers (electronic energies, gas phase; from a machine-learned potential)

# C=C(CNC)C(C)(CC)CS

| product | barrier (kcal/mol) |
|---|---|
| C=S.CC/C(C)=C(\C)CNC | 40.2 ± 0.8 |
| C=C(CNC)C(C)CC.C=S | 76.1 ± 0.8 |
| C=CC(C)(CC)CS.C=NC | 109.0 ± 0.8 |

---

# CC(=S)[C@@]1(Cl)CC[C@@H]1C

| product | barrier (kcal/mol) |
|---|---|
| CC1=C(Cl)CCC(C)S1 | 45.9 ± 2.1 |